Computed activation energies (electronic energies, gas phase; closed-shell steps only; machine-learned potential)

reaction, barrier (kJ/mol)
COc1ccc(CC(=O)C(N)=O)cc1 -> COc1ccc(CC(=O)C(=N)O)cc1 | 211 ± 4
COC(=O)Cc1ccc(OC)cc1 -> CO/C(O)=C/c1ccc(OC)cc1 | 318 ± 2
COC(=O)Cc1ccc(OC)cc1 -> COC1=C[C@@H]2O[C@H](OC)C=C2C=C1 | 370 ± 2
COC(=O)Cc1ccc(OC)cc1 -> C=O.COc1ccc(C[C]O)cc1 | 449 ± 2
CC(=O)c1ccc(Cl)cc1 -> C=C=O.Clc1ccccc1 | 363 ± 3
COCCC(=O)C=O -> C=CC(=O)C=O.CO | 233 ± 1
COCCC(=O)C=O -> COCC[C]O.[C-]#[O+] | 273 ± 1
COCCC(=O)C=O -> COC/C=C(/O)C=O | 308 ± 1
COCCC(=O)C=O -> COC/C=C(\O)C=O | 312 ± 1
COCCC(=O)C=O -> O=CC1(O)CCOC1 | 329 ± 1
O=CCc1ccccc1 -> O/C=C/c1ccccc1 | 275 ± 2
O=CCc1ccccc1 -> O/C=C\c1ccccc1 | 298 ± 2
O=CCc1ccccc1 -> C1=C[C@@H]2C=CO[C@@H]2C=C1 | 318 ± 9
O=CCc1ccccc1 -> C1=CC2=CCOC2C=C1 | 320 ± 2
O=CCc1ccccc1 -> O=C/C=C1\C=CC=CC1 | 372 ± 2
O=CCc1ccccc1 -> O=C/C=C1/C=CC=CC1 | 374 ± 2
O=CCc1ccccc1 -> C1=C[C@@H]2C=CO[C@H]2C=C1 | 375 ± 9
O=CCc1ccccc1 -> O=CC=C1C=CCC=C1 | 407 ± 2
O=CCc1ccccc1 -> O=C1CC12C=CCC=C2 | 431 ± 3
O=CCc1ccccc1 -> O=CCC1=C=CC=CC1 | 443 ± 2
C=CCC(=O)CCC#N -> CC1CC(=O)CC=C=N1 | 256 ± 3
C=CCC(=O)CCC#N -> C=C/C=C(/O)CCC#N | 276 ± 3
C=CCC(=O)CCC#N -> N#CCCC1C=CCO1 | 286 ± 3
C=CCC(=O)CCC#N -> C=C/C=C1/CCC(=N)O1 | 302 ± 3
C=CCC(=O)CCC#N -> C#C.C=C(O)CCC#N | 308 ± 3
C=CCC(=O)CCC#N -> C=C/C=C1\CCC(=N)O1 | 324 ± 3
C=CCC(=O)CCC#N -> N=C1CC=CC(=O)CC1 | 334 ± 3